Computed activation energies (gas phase, electronic energies; machine-learned potential)

Reactions of CC(C)(C)CC(O)CC=[N+]=[N-]
* CC(C)(C)CC1(O)CC=NN1, Ea = 45.5 ± 0.8 kcal/mol
* CC(C)(C)[C@H]1NN=CC[C@@H]1O, Ea = 51.6 ± 0.8 kcal/mol
* CC(C)(C)CC(O)/C=C/N=N, Ea = 56.3 ± 0.8 kcal/mol  ([1,4] hydrogen shift)
* C#[N+][N-]CC(O)CC(C)(C)C, Ea = 89.3 ± 2.2 kcal/mol  ([1,3] shift of a group)
* CC(C)(C)CN1N=CCC1O, Ea = 93.5 ± 0.9 kcal/mol